Calculated reactions, lowest barriers found (gas phase, electronic energies; reactants and products apart; from a machine-learned potential)

Start: C1=C[C@@H]([C@H]2CO2)CC1.CS
* CS[C@@H]1CCC[C@@H]1[C@H]1CO1, Ea = 183 ± 3 kJ/mol   reaction energy -88 ± 3 kJ/mol
* CSC[C@@H](O)[C@@H]1C=CCC1, Ea = 207 ± 3 kJ/mol   reaction energy -158 ± 3 kJ/mol

Start: C=CC(CF)SC
* C/C=C/CF.C=S, Ea = 178 ± 2 kJ/mol   reaction energy +104 ± 2 kJ/mol
* C=CC(=C)SC.F, Ea = 254 ± 2 kJ/mol   reaction energy +28 ± 2 kJ/mol
* C=CC.FCC=S, Ea = 342 ± 9 kJ/mol   reaction energy +100 ± 2 kJ/mol

Start: C=CO.NC1C=CCC1
* N[C@@H]1CC[C@H](CC=O)C1, Ea = 108 ± 3 kJ/mol   reaction energy -125 ± 3 kJ/mol
* N[C@@H]1CC[C@@H](CC=O)C1, Ea = 112 ± 3 kJ/mol   reaction energy -129 ± 3 kJ/mol
* N[C@@H]1CCC[C@H]1CC=O, Ea = 115 ± 3 kJ/mol   reaction energy -128 ± 3 kJ/mol
* C[C@@H](O)[C@H]1C=CC[C@@H]1N, Ea = 160 ± 3 kJ/mol   reaction energy -114 ± 3 kJ/mol
* C[C@@H](O)[C@H]1C=C(N)CC1, Ea = 165 ± 3 kJ/mol   reaction energy -132 ± 3 kJ/mol
* C[C@@H](O)[C@@H]1C=CC[C@H]1N, Ea = 169 ± 3 kJ/mol   reaction energy -100 ± 3 kJ/mol
* N[C@@H]1CC=C[C@H]1CCO, Ea = 169 ± 3 kJ/mol   reaction energy -84 ± 3 kJ/mol

Start: CC1CCOC(CBr)=N1
* C/C=N/C(=O)CBr.C=C, Ea = 208 ± 3 kJ/mol   reaction energy +125 ± 3 kJ/mol
* CC1CCO/C(=C\Br)N1, Ea = 263 ± 3 kJ/mol   reaction energy +62 ± 3 kJ/mol
* Br.C=C1N=C(C)CCO1, Ea = 265 ± 3 kJ/mol   reaction energy +89 ± 3 kJ/mol
* C=CC(C)NC(=O)CBr, Ea = 307 ± 3 kJ/mol   reaction energy -7 ± 3 kJ/mol
* C=CC(C)/N=C(\O)CBr, Ea = 328 ± 3 kJ/mol   reaction energy +61 ± 3 kJ/mol
* CC(CC=O)/N=C/CBr, Ea = 353 ± 3 kJ/mol   reaction energy +55 ± 3 kJ/mol

Start: Cl.N#CC1C=CCC1
* N=C(Cl)C1C=CCC1, Ea = 143 ± 2 kJ/mol   reaction energy -20 ± 2 kJ/mol
* N#C[C@@H]1CC[C@@H](Cl)C1, Ea = 152 ± 2 kJ/mol   reaction energy -79 ± 2 kJ/mol
* N#C[C@@H]1CC[C@H](Cl)C1, Ea = 159 ± 2 kJ/mol   reaction energy -74 ± 2 kJ/mol
* N#C[C@@H]1CCC[C@H]1Cl, Ea = 165 ± 2 kJ/mol   reaction energy -75 ± 2 kJ/mol
* N#C[C@@H]1CCC[C@@H]1Cl, Ea = 172 ± 2 kJ/mol   reaction energy -71 ± 2 kJ/mol

Start: C1=CCCC1.Oc1ccccc1
* O=C1C=CC=CC1C1CCCC1, Ea = 135 ± 2 kJ/mol   reaction energy -14 ± 2 kJ/mol
* OC1=C[C@@H]2C=C[C@H]1[C@H]1CCC[C@@H]21, Ea = 152 ± 2 kJ/mol   reaction energy +10 ± 2 kJ/mol

Start: BrC1C=CCC1.O
* O[C@@H]1CC[C@@H](Br)C1, Ea = 224 ± 2 kJ/mol   reaction energy -44 ± 2 kJ/mol
* O[C@@H]1CCC[C@H]1Br, Ea = 239 ± 2 kJ/mol   reaction energy -46 ± 2 kJ/mol

Start: C/C=C(\C)NC(=S)Cl
* C/C=C(\C)N=C=S.Cl, Ea = 121 ± 2 kJ/mol   reaction energy +14 ± 2 kJ/mol
* C/C=C(C)/N=C(/S)Cl, Ea = 156 ± 2 kJ/mol   reaction energy +32 ± 2 kJ/mol
* C/C=C(\C)Cl.N=C=S, Ea = 297 ± 3 kJ/mol   reaction energy +39 ± 2 kJ/mol
* C=C1N[C@@H](Cl)S[C@@H]1C, Ea = 321 ± 9 kJ/mol   reaction energy -12 ± 2 kJ/mol